Calculated reactions, lowest barriers found (electronic energies, gas phase; reactants and products apart; closed-shell steps only; from a machine-learned potential, ±1.8 kJ/mol)

product, reaction energy, barrier (kJ/mol)

C=C/N=C1/CN1.CCCC=C=O
CCC[C@H]1C(=O)CC=N[C@]12CN2	-248	123  ([4+2] cycloaddition)

---

CCNSCO
CCN.OC=S	0	242
C1OS1.CCN	+154	270
C=C.NSCO	+87	317  (loss of ethylene)
CC=N.OCS	+34	331